Calculated reactions (electronic energies, gas phase; products apart; closed-shell steps only; from a machine-learned potential)

O=C=C1C[NH:1][CH:2]([Cl:3])C1>>O=C=C1C[N:1]=[CH:2]C1.[ClH:3]
broken N1-H4, C2-Cl3; formed Cl3-H4
activation energy 0.98 ± 0.02 eV   ΔE = 0.57 ± 0.02 eV

O=C=C1CN[CH:1]([Cl:2])[CH2:3]1>>O=C=C1CN[CH:1]=[CH:3]1.[ClH:2]
broken C1-Cl2, C3-H4; formed Cl2-H4
activation energy 1.30 ± 0.03 eV   ΔE = 0.81 ± 0.02 eV

ClC1C[C:2](=C=[O:1])[CH2:3]N1>>ClC1C[C:2]#C[O:1][CH2:3]N1
broken C2-C3; formed O1-C3
activation energy 2.93 ± 0.03 eV   ΔE = 2.45 ± 0.03 eV

O=[C:1]=C1CC(Cl)[NH:3][CH2:2]1>>O=[C:1]1C(=[CH2:2])CC(Cl)[NH:3]1
broken C2-N3; formed C1-N3
activation energy 3.00 ± 0.02 eV   ΔE = -1.12 ± 0.02 eV

O=[C:1]=C1C[CH:4](Cl)[NH:3][CH2:2]1>>O=[CH:1]C(C[C:4](Cl)=[NH:3])=[CH2:2]
broken C2-N3, C4-H5; formed C1-H5
activation energy 3.34 ± 0.02 eV   ΔE = -0.05 ± 0.02 eV

C/[N:1]=C(/C#C[OH:2])CO>>C[NH:1]C(=C=C=[O:2])CO
broken O2-H3; formed N1-H3
activation energy 1.38 ± 0.02 eV   ΔE = -1.49 ± 0.02 eV

OCC1=C([OH:1])C1=[S:2]>>OCC1=C([SH:2])C1=[O:1]
broken O1-H3; formed S2-H3
activation energy 1.17 ± 0.02 eV   ΔE = -0.22 ± 0.02 eV

S=C1C([CH2:2][OH:1])=C1[OH:3]>>S=C1C(=[CH2:2])C1=[O:3].[OH2:1]
broken O1-C2, O3-H4; formed O1-H4
activation energy 1.94 ± 0.02 eV   ΔE = 1.06 ± 0.09 eV

OC1=[C:3]([CH2:2][OH:1])C1=[S:4]>>OC1=[C:3]=C1[SH:4].[O:1]=[CH2:2]
broken O1-H5, C2-C3; formed S4-H5
activation energy 2.19 ± 0.02 eV   ΔE = 2.09 ± 0.02 eV

OC1=[C:2](C[OH:1])C1=[S:3]>>OC1=C([SH:3])[C:2]12C[O:1]2
broken O1-H4; formed O1-C2, S3-H4
activation energy 2.27 ± 0.02 eV   ΔE = 1.44 ± 0.02 eV

OC1=C([CH2:1]O)C1=[S:2]>>OC1=C([SH:2])C/1=[CH:1]/O
broken C1-H3; formed S2-H3
activation energy 2.40 ± 0.02 eV   ΔE = 0.97 ± 0.02 eV

OCC1=[C:1]([OH:2])[C:3]1=S>>OCC([CH:1]=[O:2])=[C:3]=S
broken C1-C3, O2-H4; formed C1-H4
activation energy 2.87 ± 0.02 eV   ΔE = -1.16 ± 0.02 eV

C/[CH:1]=N/[O:2][O:3][CH3:4]>>C[CH2:1]N=[O:2].[O:3]=[CH2:4]
broken O2-O3, C4-H5; formed C1-H5
activation energy 1.23 ± 0.02 eV   ΔE = -1.20 ± 0.02 eV

C/[N:1]=C(\N)[CH:2](C)[O:3][NH:4]C>>C[N:4]=[O:3].C[NH:1]/C(N)=[CH:2]\C
broken C2-O3, N4-H5; formed N1-H5
activation energy 2.03 ± 0.03 eV   ΔE = 1.31 ± 0.03 eV

C/N=C(\N)C(C)[O:1][NH:2][CH3:3]>>C/N=C(\N)C(C)[OH:1].[NH:2]=[CH2:3]
broken O1-N2, C3-H4; formed O1-H4
activation energy 2.43 ± 0.03 eV   ΔE = -0.85 ± 0.03 eV

C/N=C(\N)[CH:1]([CH3:2])[O:3]NC>>C/N=C(\N)[CH:1]=[CH2:2].CN[OH:3]
broken C1-O3, C2-H4; formed O3-H4
activation energy 2.74 ± 0.03 eV   ΔE = 0.81 ± 0.03 eV

C[N:1]1[CH2:2][CH:3]=C=C(F)[CH2:4]1>>C[N:1]=[CH2:2].FC(C#[CH:3])=[CH2:4]
broken N1-C4, C2-C3
activation energy 1.62 ± 0.02 eV   ΔE = 0.43 ± 0.02 eV

C[N:1]1[CH2:2]C=C=[C:3](F)[CH2:4]1>>C[N:1]=[CH2:4].F[C:3]#CC=[CH2:2]
broken N1-C2, C3-C4
activation energy 2.19 ± 0.02 eV   ΔE = 1.11 ± 0.02 eV

CN1CC=C=[C:1]([F:2])[CH2:3]1>>CN1CC=C=[C:1]=[CH:3]1.[FH:2]
broken C1-F2, C3-H4; formed F2-H4
activation energy 3.53 ± 0.02 eV   ΔE = 1.44 ± 0.03 eV

O=[C:1]=C=C=C[SiH3:2]>>O=[CH:1]C#CC=[SiH2:2]
broken Si2-H3; formed C1-H3
activation energy 2.10 ± 0.02 eV   ΔE = 0.72 ± 0.02 eV

O=C=[C:1]=[C:2]=C[SiH3:3]>>O=C=[CH:1][C:2]1=C[SiH2:3]1
broken Si3-H4; formed C1-H4, C2-Si3
activation energy 2.41 ± 0.02 eV   ΔE = -0.12 ± 0.02 eV

CN/C(CO)=[C:1](/[CH3:2])[Cl:3]>>CNC(CO)=[C:1]=[CH2:2].[ClH:3]
broken C1-Cl3, C2-H4; formed Cl3-H4
activation energy 3.06 ± 0.02 eV   ΔE = 1.41 ± 0.02 eV

CN/C(=C(\Cl)[CH3:3])[CH2:1][OH:2]>>CNC(C(Cl)=[CH2:3])=[CH2:1].[OH2:2]
broken C1-O2, C3-H4; formed O2-H4
activation energy 3.17 ± 0.03 eV   ΔE = 0.45 ± 0.02 eV

CN/[C:1](=C(/C)Cl)[CH2:2][OH:3]>>CN/[CH:1]=C(/C)Cl.[CH2:2]=[O:3]
broken C1-C2, O3-H4; formed C1-H4
activation energy 4.17 ± 0.02 eV   ΔE = 0.81 ± 0.02 eV